Addition: 10 computed examples (gas phase, electronic energies; relative to separate molecules; closed-shell steps only; from a machine-learned potential, ±0.7 kcal/mol)

(barrier, reaction energy; kcal/mol)
- C=P.CC(Br)C(=O)O → CC(Br)C(=O)OCP: 28.2, -13.8
- C#CCC(C)Br.CC(=O)O → C=C(CC(C)Br)OC(C)=O: 29.5, -26.1
- C#N.C=CCC(C)Br → CC(Br)/C=C\CC=N: 34.3, -9.0
- C#N.CC(Br)c1ccco1 → C[C@H](Br)[C@]1(C#N)C=CCO1: 42.6, -4.6
- NC(=O)CCBr.Oc1ccccc1 → N=C(CCBr)OC1C=CC=C(O)C1: 63.0, 28.1
- C[SiH2]C(N)=S.FCC1=CCN1 → C[SiH2]C(=S)N[C@H]1CN[C@@H]1CF: 68.2, -25.0
- C1=CCC=C1.FCCCBr → FCC(CBr)C1CC=CC1: 88.2, -19.3
- C=CC(=C)OC.CCCBr → C=C(OC)[C@H](C)[C@H](Br)CC: 89.8, -23.1
- C#N.FC(F)CCBr → N=CC(Br)CC(F)F: 94.2, -7.0
- BrCCc1cccs1.C=CO → OCCc1csc(CCBr)c1: 101.9, -22.6